Calculated reaction energies (gas phase, electronic energies; products apart; ±2 kJ/mol)

N[CH:1]1[NH:2]C=C[CH2:3][O:4]1>>C(C=[CH2:3])=[NH:2].N[CH:1]=[O:4]
broken C1–N2, C3–O4
ΔE = +32 kJ/mol

N[CH:1]1[NH:2]C=CC[O:3]1>>N/[CH:1]=[N:2]\C=C/C[OH:3]
broken C1–O3, N2–H4; formed O3–H4
ΔE = +27 kJ/mol

C1=CN[CH:2]([NH2:1])[O:3]C1>>C(=C/N[CH:2]=[NH:1])/C[OH:3]
broken N1–H4, C2–O3; formed O3–H4
ΔE = +23 kJ/mol

C1=C[NH:3][CH:2]([NH2:1])OC1>>C(=C/[NH2:3])/CO[CH:2]=[NH:1]
broken N1–H4, C2–N3; formed N3–H4
ΔE = +31 kJ/mol